Substituent effects on [R]C=CCOCC=C, computed (gas phase, no zero-point energy; products apart; closed-shell steps only; lowest routes found)

R = methoxycarbonyl: C=CCOC/C=C/C(=O)OC → C=C=C.COC(=O)/C=C/CO

| R | barrier (kcal/mol) | reaction energy (kcal/mol) |
|---|---|---|
| methyl | 79.4 ± 0.3 | 24.9 ± 0.3 |
| H | 81.5 ± 0.3 | 24.9 ± 0.3 |
| trimethylsilyl | 81.6 ± 0.8 | 25.4 ± 0.8 |
| hydroxymethyl | 82.0 ± 0.4 | 25.0 ± 0.4 |
| trifluoromethoxy | 81.3 ± 0.8 | 25.4 ± 0.8 |
| methoxycarbonyl | 82.2 ± 0.4 | 25.4 ± 0.4 |